Loss of formaldehyde, calculated barrier and reaction energy (gas phase, no zero-point energy; products apart; closed-shell steps only; machine-learned potential)

barrier, reaction energy in kcal/mol
- COC(N)=C=C(S)OCO → C=O.COC(N)=C=C(O)S: 59.0 ± 0.7, 17.9 ± 0.7
- COC(CN)CPC → C=O.CPCCCN: 89.5 ± 2.1, 12.0 ± 0.6
- COC(O)=C=C(C)C → C=O.CC(C)C#CO: 54.5 ± 0.3, 25.3 ± 0.3
- COC1C=C(C)C1 → C=O.CC1C=CC1: 52.0 ± 0.3, 14.6 ± 0.3
- C#CCCC(=O)OOC → C#CCCC(=O)O.C=O: 37.1 ± 0.4, -50.3 ± 0.4
- CCC(C)(OC)C(=S)Br → C=O.CC/C(C)=C(\S)Br: 48.6 ± 0.7, 14.1 ± 0.7